Computed reactions and their energies (gas phase, no zero-point energy; reactants and products apart; machine-learned potential, ±0.6 kcal/mol)

Reactions of O=C(Cl)[C@@H]1N=NC[C@H](O)O1

| product | reaction energy (kcal/mol) | kind |
|---|---|---|
| O=CC/N=N\C(O)C(=O)Cl | +12.8 |  |


Reactions of CC#CC(O)=S.CN[C@@H]1O[C@H]1O

| product | reaction energy (kcal/mol) | kind |
|---|---|---|
| C#CC.CN[C@@H]1O[C@H]1O.O=C=S | -8.9 |  |
| CN[C@@H]1O[C@H]1OC(C)=C=C(O)S | -0.2 | addition |


Reactions of OC#COC1(F)CC1

| product | reaction energy (kcal/mol) | kind |
|---|---|---|
| C=C(F)CC(O)=C=O | -48.8 |  |
| FC1=CC1.O=C=CO | +21.0 |  |
| O[C@@H]1[C]O[C@@]2(F)C[C@@H]12 | -4.5 |  |
| F.OC#COC1=CC1 | +43.8 | loss of hydrogen fluoride |